Isomers, calculated energies in kcal/mol (gas phase, no zero-point energy; best shapes found; ±0.7 kcal/mol)

isomer,energy
O=C(C=S)C1=C(O)SCS1,0.0
O=C/C(SC=S)=C(\O)C=S,10.2
O=C=C(SCS)C(=O)C=S,10.3
O=C=C1SCSC1(O)C=S,10.4
O=C=CSCSC(=O)C=S,14.8
O=C=C(SC=S)/C(O)=C\S,18.0
O=C(C=S)SCSC#CO,47.9